[1,2] shift of a group, calculated (gas phase, electronic energies; closed-shell steps only)

barrier, reaction energy in kcal/mol
C[Si@H]1CC[C@@](P)(Cl)C1 | C[SiH]1CCC(=[PH2]Cl)C1 | 46.0 ± 0.6 | 16.8 ± 0.6
CC[C@H]1ONCN[C@@H]1F | CCC1C(F)NC[NH+]1[O-] | 59.7 ± 2.1 | 13.5 ± 0.6
C=CC(C)(C=S)NC | C=CC([S-])/C(C)=[NH+]/C | 27.9 ± 0.6 | 3.1 ± 0.6
O[C@H]1[C@@H](Br)[C@]12CSS2 | OC1C(Br)C12CS2=S | 42.5 ± 2.1 | 20.6 ± 0.6
C/[O+]=C/S(C)(=O)=O | CO/C=[O+]/S(C)=O | 9.3 ± 0.5 | -32.0 ± 0.5
C[C@H](BC(=N)F)[Si@H](S)Cl | CC([BH-](F)C#[NH+])[SiH](S)Cl | 10.4 ± 0.6 | -21.6 ± 0.6
O=[N+]([O-])C(CO)CO | O=NOC(CO)CO | 62.4 ± 0.6 | 3.5 ± 0.6
C=C(CF)SB(C)P(C)CO | C=C(CF)SB(C)P(=C)(C)O | 65.5 ± 0.8 | -1.4 ± 0.8
CC1(C)ONCC(F)O1 | CC1(C)OC(F)C[NH+]1[O-] | 63.9 ± 2.1 | 15.9 ± 0.6
CCP(OC)C(O)BO | CCP(O)(=CBO)OC | 67.4 ± 2.1 | -28.8 ± 0.6